[R]C=CN(C)C with formonitrile oxide: calculated barriers for 5 substituents R (electronic energies, gas phase; reactants and products apart; lowest routes found; ±0.8 kcal/mol)

R = difluoromethyl: C#[N+][O-].CN(C)/C=C/C(F)F → C#N.CN(C)[C@H]1O[C@@H]1C(F)F

R,barrier / kcal/mol,reaction energy / kcal/mol
chloro,47.3,-37.7
trifluoromethyl,47.3,-32.0
dihydroxyboryl,47.5,-29.0
nitro,47.5,-29.8
difluoromethyl,49.4,-33.2